Calculated reaction path (electronic energies, gas phase; from a machine-learned potential, ±0.6 kcal/mol)

C/C(CPCO)=N/C=O → CC(=C/PCO)/N=C\O ([1,5] hydrogen shift)

Reactant (Å):
C 1.50 1.42 1.86
C 1.24 0.84 0.51
C -0.19 0.66 0.11
P -0.76 -1.05 0.60
C -2.31 -1.07 -0.41
O -2.88 -2.36 -0.27
N 2.23 0.50 -0.23
C 2.06 -0.02 -1.51
O 1.66 0.61 -2.46
H 2.56 1.43 2.08
H 0.97 0.85 2.62
H 1.11 2.44 1.90
H -0.82 1.37 0.65
H -0.32 0.81 -0.96
H 0.05 -1.75 -0.32
H -2.97 -0.29 -0.02
H -2.08 -0.84 -1.46
H -3.66 -2.41 -0.82
H 2.41 -1.06 -1.59

Transition state (Å), 29.7 kcal/mol above it:
C 1.63 1.62 1.84
C 1.16 0.63 0.83
C -0.22 0.47 0.57
P -1.05 -1.18 0.62
C -2.22 -0.95 -0.79
O -2.99 -2.14 -0.87
N 2.13 0.01 0.11
C 1.83 -0.22 -1.16
O 0.70 -0.03 -1.72
H 2.69 1.80 1.75
H 1.40 1.25 2.84
H 1.08 2.56 1.72
H -0.83 1.20 1.10
H 0.02 0.45 -0.76
H -0.07 -1.91 -0.09
H -2.85 -0.08 -0.55
H -1.69 -0.75 -1.72
H -3.54 -2.10 -1.65
H 2.65 -0.53 -1.80

Product (Å), at 6.0 kcal/mol:
C 1.51 1.87 1.40
C 0.96 0.56 0.92
C -0.35 0.24 1.00
P -1.13 -1.36 0.70
C -2.29 -0.84 -0.65
O -3.06 -1.99 -1.00
N 1.96 -0.33 0.48
C 2.05 -0.56 -0.76
O 1.26 -0.09 -1.75
H 2.06 2.37 0.61
H 2.21 1.69 2.22
H 0.71 2.53 1.75
H -1.00 0.98 1.45
H 0.56 0.43 -1.32
H -0.15 -1.93 -0.13
H -2.92 -0.04 -0.26
H -1.74 -0.46 -1.51
H -3.63 -1.75 -1.73
H 2.82 -1.21 -1.15

Bond lengths, start to saddle to product (Å; atoms in order): C3-H14 1.09, 1.36, 2.50; O9-H14 2.49, 1.27, 0.97